Lowest calculated barriers found (gas phase, electronic energies; reactants and products apart; from a machine-learned potential, ±2 kJ/mol)

reactant: C#CSN(C)CC=C
product: C=C/C=N/C.C=C=S
reaction energy: -40 kJ/mol
barrier: 123 kJ/mol

reactant: C#CSN(C)CC=C
product: C=C=S.C=CCN=C
reaction energy: -8 kJ/mol
barrier: 140 kJ/mol

reactant: C#CSN(C)CC=C
product: C#CSN=C.C=CC
reaction energy: +71 kJ/mol
barrier: 233 kJ/mol

reactant: BCC1CCC1.Cn1cc(Br)sc1=N
product: CN1CC(Br)(BCC2CCC2)SC1=N
reaction energy: -123 kJ/mol
barrier: 12 kJ/mol

reactant: BCC1CCC1.Cn1cc(Br)sc1=N
product: CN1CC2(Br)[BH-](CC3CCC3)[S+]2C1=N
reaction energy: -148 kJ/mol
barrier: 16 kJ/mol